[1,3] hydrogen shift, calculated reaction energy and barrier (gas phase, no zero-point energy; closed-shell steps only; from a machine-learned potential, ±0.6 kcal/mol)

reaction energy, barrier in kcal/mol
CC(C)(C)OCN(N)C=S>>CC(C)(C)OCN([NH3+])[C-]=S  67  67
CC(=S)SSP(F)C1CC1>>C=C(S)SSP(F)C1CC1  10  60
N=CC1CC(O)=C(F)O1>>N/C=C1\CC(O)=C(F)O1  0  69
CC(=C\N)/C(O)=C\F>>CC(C=N)/C(O)=C\F  1  70
C1=C(Cc2ccccc2)CCC1>>C1=CC/C(=C/C2=CCCC2)C=C1  28  89
CC(C)=NOC(=N)C(C)(N)S>>[CH2-]C([NH3+])(S)C(=N)ON=C(C)C  63  68
NC1=CSC1>>N=C1CSC1  -5  72
CC(C)(C)OCN(N)C=S>>CC(C)(C)O[CH-]N([NH3+])C=S  68  73
CNC1NN=C1OC>>C[NH2+]C1[N-]N=C1OC  57  61
C=C(C)N(C)CC(Cl)CC>>C=C([CH2-])[NH+](C)CC(Cl)CC  53  73
N=C1NC1S>>NC1=NC1S  -7  70
C/C(P)=C/C=O>>CC(=P)CC=O  2  70
C=C=C(/C=C/N)C(F)Cl>>C=C=C(CC=N)C(F)Cl  2  64
[O-]/[O+]=C/F>>OO[C]F  -4  24
CC/C(=C\P)CN>>CCC(C=P)CN  0  72